Lowest calculated barriers found (electronic energies, gas phase; products apart; closed-shell steps only; from a machine-learned potential)

CN1CN1C(=O)C(=O)F

| product | reaction energy (kJ/mol) | barrier (kJ/mol) | kind |
|---|---|---|---|
| C=NC/N=C(\O)C(=O)F | -125 ± 3 | 125 ± 3 |  |
| CN1CN1C(=O)F.[C-]#[O+] | 21 ± 3 | 186 ± 3 | loss of carbon monoxide |
| C=NCNC(=O)C(=O)F | -176 ± 3 | 207 ± 3 |  |

* * *

CCCCCCP[SiH3]

| product | reaction energy (kJ/mol) | barrier (kJ/mol) | kind |
|---|---|---|---|
| C=P[SiH3].CCCCC | 100 ± 2 | 373 ± 9 |  |
| C=C.CCCCP[SiH3] | 104 ± 2 | 399 ± 9 | loss of ethylene |